Computed reactions and their energies (electronic energies, gas phase; relative to separate molecules; products apart, ions in contact; closed-shell steps only; machine-learned potential)

reactant: C[CH:1](C[SiH3])[C:2](C)(C)[OH:3]
product: C[C:1](C[SiH3])=[C:2](C)C.[OH2:3]
bonds: broken C1–H4, C2–O3; formed O3–H4
reaction energy: 54 ± 2 kJ/mol

reactant: CC(C[SiH3])[C:1](C)([CH3:2])[OH:3]
product: CC(C[SiH3])[C:1](C)=[O:3].[CH4:2]
bonds: broken C1–C2, O3–H4; formed C2–H4
reaction energy: 31 ± 2 kJ/mol

reactant: C[CH:1](C[SiH3])[C:2](C)(C)[OH:3]
product: C[C:2](C)=[O:3].C[CH2:1]C[SiH3]
bonds: broken C1–C2, O3–H4; formed C1–H4
reaction energy: 43 ± 2 kJ/mol

reactant: CC(C(C)(O)[CH3:3])[CH2:1][SiH3:2]
product: CC(C(C)(O)[CH2:3][SiH3:2])[CH3:1]
bonds: broken C1–Si2, C3–H4; formed C1–H4, Si2–C3
reaction energy: 2 ± 2 kJ/mol

reactant: CC#C[C:2]#[CH:1].FC[C@H]1C[C@@H:3]1Cl
product: CC#C[C:2](=[CH2:1])[C@:3]1(Cl)C[C@@H]1CF
bonds: broken C3–H4; formed C1–H4, C2–C3
reaction energy: -154 ± 3 kJ/mol

reactant: C#C[C:1]#[C:2]C.Cl[C@H]1C[C@@H]1[CH2:4][F:3]
product: C#C/[C:1](=[C:2](\C)[F:3])[CH2:4][C@H]1C[C@@H]1Cl
bonds: broken F3–C4; formed C1–C4, C2–F3
reaction energy: -161 ± 3 kJ/mol

reactant: Cl[CH2:3][O:2]/C(Br)=N\C#[CH:1]
product: Cl[CH2:3][CH:1]=C=NC(Br)=[O:2]
bonds: broken O2–C3; formed C1–C3
reaction energy: -145 ± 2 kJ/mol

reactant: C#C/N=[C:1](/Br)[O:2][CH2:3][Cl:4]
product: C#C/N=[C:1](/Br)[Cl:4].[O:2]=[CH2:3]
bonds: broken C1–O2, C3–Cl4; formed C1–Cl4
reaction energy: 69 ± 2 kJ/mol

reactant: Br/C(=N/C#[CH:1])O[CH2:2][Cl:3]
product: BrC1=[O+][CH2:2][CH:1]=C=N1.[Cl-:3]
bonds: broken C2–Cl3; formed C1–C2
reaction energy: 222 ± 9 kJ/mol

reactant: Cl[CH2:3]O/C(Br)=N\[C:2]#[CH:1]
product: Cl[CH:3]1OC(Br)=N[C:2]1=[CH2:1]
bonds: broken C3–H4; formed C1–H4, C2–C3
reaction energy: -183 ± 2 kJ/mol

reactant: C[C@@:1]1([NH2:2])C=CC[C@H](CN)[CH2:3]1
product: C[C:1](/C=C\CC(CN)[CH3:3])=[NH:2]
bonds: broken C1–C3, N2–H4; formed C3–H4
reaction energy: 58 ± 3 kJ/mol

reactant: CC#CN(C)/[CH:1]=C/[NH:2]C
product: CC#CN(C)[CH2:1]/C=[N:2]/C
bonds: broken N2–H3; formed C1–H3
reaction energy: -11 ± 3 kJ/mol

reactant: CN/[CH:4]=[CH:3]/[N:2](C)C#[C:1]C
product: CN[C:4]#[CH:3].C[CH:1]=C=[N:2]C
bonds: broken N2–C3, C4–H5; formed C1–H5
reaction energy: 107 ± 3 kJ/mol

reactant: CN([C:2]#[C:1]C)/[CH:3]=C/[NH:4]C
product: CN1/[C:2](=[CH:1]\C)[CH:3]1/C=[N:4]\C
bonds: broken N4–H5; formed C1–H5, C2–C3
reaction energy: -8 ± 3 kJ/mol

reactant: CN/[CH:5]=C/[N:3]([C:2]#[C:1]C)[CH3:4]
product: CN[CH:5]1C=[N:3][C:2]([CH3:4])=[C:1]1C
bonds: broken N3–C4; formed C1–C5, C2–C4
reaction energy: -188 ± 3 kJ/mol

reactant: C[C@@]1(N)C(=O)O[C@H:2]([NH2:3])[O:1]1
product: CC(N)(C(=O)O[CH:2]=[NH:3])[OH:1]
bonds: broken O1–C2, N3–H4; formed O1–H4
reaction energy: 56 ± 3 kJ/mol

reactant: C[C@@:1]1([NH2:2])C(=O)O[C@H](N)[O:3]1
product: C[C:1](C(=O)OC(N)[OH:3])=[NH:2]
bonds: broken C1–O3, N2–H4; formed O3–H4
reaction energy: 23 ± 3 kJ/mol

reactant: C[C@]1(N)O[C@@H:1](N)[O:2][C:3]1=O
product: CC(N)(O[C:1](N)=[O:2])[CH:3]=O
bonds: broken C1–H4, O2–C3; formed C3–H4
reaction energy: -18 ± 3 kJ/mol

reactant: C=C(C)C(F)C(=O)[N:1]([CH3:2])[OH:3]
product: C=C(C)C(F)C(=O)[N:1]=[CH2:2].[OH2:3]
bonds: broken N1–O3, C2–H4; formed O3–H4
reaction energy: -58 ± 3 kJ/mol

reactant: C=C(C)[CH:1](F)C(=O)[N:2](C)O
product: C=C(C)/[C:1](F)=C(\[O-])[NH+:2](C)O
bonds: broken C1–H3; formed N2–H3
reaction energy: 107 ± 3 kJ/mol

reactant: C=C(C)C(F)[C:1](=O)[N:2](O)[CH3:3]
product: C=C(C)C(F)[CH:1]=O.O[N:2]=[CH2:3]
bonds: broken C1–N2, C3–H4; formed C1–H4
reaction energy: 111 ± 3 kJ/mol

reactant: CC(=[CH2:1])[CH:2](F)C(=O)N(C)O
product: CC([CH3:1])=[C:2](F)C(=O)N(C)O
bonds: broken C2–H3; formed C1–H3
reaction energy: -16 ± 3 kJ/mol

reactant: CN(O)[C:3](C(F)C(=[CH2:1])[CH3:2])=[O:4]
product: CN(O)[C@@H:3]1[C@H](F)C(=[CH2:2])[CH2:1][O:4]1
bonds: broken C2–H5; formed C1–O4, C3–H5
reaction energy: 79 ± 3 kJ/mol

reactant: C[CH:2]([CH3:1])[S:3]C=[C:4]=C=O
product: C[CH:2]=[CH2:1].O=C=[CH:4]C=[S:3]
bonds: broken C1–H5, C2–S3; formed C4–H5
reaction energy: 35 ± 2 kJ/mol

reactant: C[CH:1](C)[S:2][CH:3]=C=[C:4]=O
product: C[C:1](C)=[S:2].O=[CH:4]C#[CH:3]
bonds: broken C1–H5, S2–C3; formed C4–H5
reaction energy: 117 ± 2 kJ/mol

reactant: C[CH:1](C)[S:2]C=[C:3]=C=O
product: C[CH:1](C)[C:3](=C=O)C=[S:2]
bonds: broken C1–S2; formed C1–C3
reaction energy: -80 ± 2 kJ/mol

reactant: C[CH:1](C)SC=[C:2]=[C:3]=O
product: C[C:1]1(C)SC=[CH:2][C:3]1=O
bonds: broken C1–H4; formed C1–C3, C2–H4
reaction energy: -171 ± 2 kJ/mol

reactant: NNC(=[CH2:1])[CH2:2][O:3][CH3:4]
product: NNC([CH3:1])=[CH2:2].[O:3]=[CH2:4]
bonds: broken C2–O3, C4–H5; formed C1–H5
reaction energy: 32 ± 2 kJ/mol

reactant: COCC(=[CH2:1])[NH:2]N
product: COC/C([CH3:1])=[N:2]\N
bonds: broken N2–H3; formed C1–H3
reaction energy: -48 ± 2 kJ/mol

reactant: COCC(N[NH2:2])=[CH2:1]
product: COC/C(=[NH+]\[NH-:2])[CH3:1]
bonds: broken N2–H3; formed C1–H3
reaction energy: 47 ± 2 kJ/mol

reactant: C=[C:1]([CH2:2][O:3]C)[NH:4]N
product: C=[C:1]=[N:4]N.C[OH+:3][CH2-:2]
bonds: broken C1–C2, N4–H5; formed O3–H5
reaction energy: 473 ± 2 kJ/mol

reactant: C[C@@H]1C[N:1]2[CH2:2][O:3][C@H:4]12
product: CC(C[N:1]=[CH2:2])[CH:4]=[O:3]
bonds: broken N1–C4, C2–O3
reaction energy: -122 ± 2 kJ/mol

reactant: C[C@@H]1C[N:1]2[CH2:2][O:3][C@H:4]12
product: CC1C[N:1]=[CH:4]1.[CH2:2]=[O:3]
bonds: broken N1–C2, O3–C4
reaction energy: 20 ± 2 kJ/mol

reactant: C/C=C(/O)[CH:1]1N[CH2:2]1
product: C/C=C(/O)[CH-:1][NH+]=[CH2:2]
bonds: broken C1–C2
reaction energy: 66 ± 2 kJ/mol

reactant: C/C=C(/O)[CH:1]1[CH2:2][NH:3]1
product: C/C=C(/O)[CH2:1][N:3]=[CH2:2]
bonds: broken C1–C2, N3–H4; formed C1–H4
reaction energy: -17 ± 2 kJ/mol

reactant: FN1[CH:3]2[N:4]=[P:5]12F.PO[C:2]#C[CH3:1]
product: FN1[CH:3]([C:2](=C=[CH2:1])OP)[NH:4][P:5]1F
bonds: broken C1–H6, C3–P5; formed C2–C3, H6–N4
reaction energy: -124 ± 3 kJ/mol